Calculated reactions, lowest barriers found (gas phase, no zero-point energy; reactants and products apart; ±2 kJ/mol)

C#C.CBC
- C=CB(C)C: activation energy 28 kJ/mol, ΔE = -207 kJ/mol  (addition)
- CB/C=C\C: activation energy 82 kJ/mol, ΔE = -173 kJ/mol
- C#CB(C)C.[H][H]: activation energy 93 kJ/mol, ΔE = -39 kJ/mol
- C.C#CBC: activation energy 117 kJ/mol, ΔE = -56 kJ/mol

* * *

C#CCC(=O)O.C=CC(=C)OC
- COC1=CCC=C(CC(=O)O)C1: activation energy 108 kJ/mol, ΔE = -259 kJ/mol  ([4+2] cycloaddition)
- COC1=CCC(CC(=O)O)=CC1: activation energy 110 kJ/mol, ΔE = -257 kJ/mol  ([4+2] cycloaddition)
- C#CC(C/C(=C\C)OC)C(=O)O: activation energy 177 kJ/mol, ΔE = -87 kJ/mol  (addition)
- C#CCC1(O)CC=C(OC)CO1: activation energy 198 kJ/mol, ΔE = -48 kJ/mol  ([4+2] cycloaddition)
- C#CCC(=O)OC(C)C(=C)OC: activation energy 218 kJ/mol, ΔE = -60 kJ/mol  (addition)
- C/C=C(/CC#CCC(=O)O)OC: activation energy 255 kJ/mol, ΔE = -94 kJ/mol  (addition)